Computed reactions, easiest found (gas phase, no zero-point energy; products apart; from a machine-learned potential, ±0.4 kcal/mol)

Reactant: NC/C=N\CCl
Product: C=NC(Cl)CN
Barrier: 33.3 kcal/mol
Reaction energy: -4.4 kcal/mol

Reactant: NC/C=N\CCl
Product: C=N/C=C/N.Cl
Barrier: 41.1 kcal/mol
Reaction energy: +8.5 kcal/mol

Reactant: NC/C=N\CCl
Product: C=C/N=C/Cl.N
Barrier: 52.2 kcal/mol
Reaction energy: +8.0 kcal/mol

Reactant: CSC/N=C/OC(C)=O
Product: C=C=O.CSCNC=O
Barrier: 39.0 kcal/mol
Reaction energy: +17.8 kcal/mol

Reactant: CSC/N=C/OC(C)=O
Product: C=NCOC(C)=O.C=S
Barrier: 48.2 kcal/mol
Reaction energy: +30.8 kcal/mol

Reactant: CSC/N=C/OC(C)=O
Product: C=C(O)O/C=N/CSC
Barrier: 76.4 kcal/mol
Reaction energy: +23.2 kcal/mol

Reactant: CSC/N=C/OC(C)=O
Product: CO/C=N/CSC.[C-]#[O+]
Barrier: 101.2 kcal/mol
Reaction energy: +19.4 kcal/mol

Reactant: C=NCP(C)C
Product: C=NC.C=PC
Barrier: 44.4 kcal/mol
Reaction energy: +30.7 kcal/mol

Reactant: C=NCP(C)C
Product: C=[NH+][CH-]P(C)C
Barrier: 70.8 kcal/mol
Reaction energy: +25.0 kcal/mol

Reactant: C=NCP(C)C
Product: CP1CCNC1
Barrier: 85.1 kcal/mol
Reaction energy: -11.8 kcal/mol